Calculated reaction energies (gas phase, no zero-point energy; reactants and products apart; closed-shell steps only; from a machine-learned potential)

reactant: ClC/C=C/c1ccco1.c1ccoc1
product: ClC[C@H]1[C@H](c2ccco2)[C@@H]2C=C[C@H]1O2
reaction energy: -45 ± 4 kJ/mol

reactant: ClC/C=C/c1ccco1.c1ccoc1
product: ClC/C=C/[C@]12C=C[C@H](O1)[C@@H]1OC=C[C@@H]12
reaction energy: 24 ± 4 kJ/mol

reactant: C=N/N=C1\CO1
product: C#N.N=C1CO1
reaction energy: -62 ± 2 kJ/mol